Calculated reactions and barriers (gas phase, electronic energies; reactants and products apart; closed-shell steps only; from a machine-learned potential)

CCOC(Cl)[C:1]#C[O:2][N:3](C)[CH3:4]>>CCOC(Cl)[CH:1]=C=[O:2].C[N:3]=[CH2:4]
broken O2–N3, C4–H5; formed C1–H5
Ea = 15.6 ± 0.8 kcal/mol; ΔE -51.3 ± 0.8 kcal/mol

CN(C)O[C:4]#C[CH:3](Cl)[O:2][CH2:1]C>>CN(C)O[CH:4]=C=[CH:3]Cl.C[CH:1]=[O:2]
broken C1–H5, O2–C3; formed C4–H5
Ea = 49.0 ± 0.8 kcal/mol; ΔE -3.0 ± 0.8 kcal/mol

CC(=O)S/C(=[CH:3]\C(C)[N:2]=[CH2:1])[CH3:4]>>CC(=O)SC([C@H:3]1[C@H](C)[N:2]1[CH3:1])=[CH2:4]
broken C4–H5; formed C1–H5, N2–C3
Ea = 61.1 ± 0.8 kcal/mol; ΔE 15.6 ± 0.8 kcal/mol

C=NC(C)/[CH:1]=C(/C)[S:2][C:3](=O)[CH3:4]>>C=NC(C)[CH2:1]C(C)=[S:2].O=[C:3]=[CH2:4]
broken S2–C3, C4–H5; formed C1–H5
Ea = 62.6 ± 0.8 kcal/mol; ΔE 30.5 ± 0.8 kcal/mol

C=NC(C)/C=C(/C)SC([CH3:1])=[O:2]>>C=NC(C)/C=C(/C)SC(=[CH2:1])[OH:2]
broken C1–H3; formed O2–H3
Ea = 70.3 ± 0.8 kcal/mol; ΔE 20.4 ± 0.8 kcal/mol

C=NC(C)/[CH:1]=C(\S[C:3](C)=[O:4])[CH3:2]>>C=N[C@@H](C)[C@H:1]1C(=[CH2:2])S[C@@H:3](C)[O:4]1
broken C2–H5; formed C1–O4, C3–H5
Ea = 78.2 ± 0.8 kcal/mol; ΔE 8.8 ± 0.8 kcal/mol

CC(C)/[C:1]([SiH3:2])=[N:3]/[OH:4]>>CC(C)[C:1]#[N:3].[SiH3:2][OH:4]
broken C1–Si2, N3–O4; formed Si2–O4
Ea = 27.9 ± 0.5 kcal/mol; ΔE -52.5 ± 0.5 kcal/mol

CC(C)/C([SiH3])=[N:1]/[OH:2]>>CC(C)/C([SiH3])=[NH+:1]/[O-:2]
broken O2–H3; formed N1–H3
Ea = 56.0 ± 0.5 kcal/mol; ΔE 8.7 ± 0.5 kcal/mol

CC(C)/[C:1]([SiH3])=N/[OH:2]>>CC(C)[CH:1]([SiH3])N=[O:2]
broken O2–H3; formed C1–H3
Ea = 70.0 ± 0.5 kcal/mol; ΔE 17.2 ± 0.5 kcal/mol

C[CH:1](C)/[C:2]([SiH3:3])=[N:4]/O>>C[C:1](C)=[CH:2][N:4](O)[SiH3:3]
broken C1–H5, C2–Si3; formed C2–H5, Si3–N4
Ea = 72.3 ± 2.1 kcal/mol; ΔE 3.0 ± 0.5 kcal/mol

C=C=[C:1]=C(C)[S:2][CH2:3][OH:4]>>C=C=[CH:1]C(C)=[S:2].[CH2:3]=[O:4]
broken S2–C3, O4–H5; formed C1–H5
Ea = 34.5 ± 0.6 kcal/mol; ΔE 8.2 ± 0.6 kcal/mol

C=[C:1]=C=[C:2](C)[S:3][CH2:4]O>>C=[CH:1]C#[C:2]C.O[CH:4]=[S:3]
broken C2–S3, C4–H5; formed C1–H5
Ea = 38.2 ± 0.6 kcal/mol; ΔE 2.7 ± 0.6 kcal/mol

C=C=C=C(C)[S:1][CH2:2][OH:3]>>C=C=C=C(C)[SH:1].[CH2:2]=[O:3]
broken S1–C2, O3–H4; formed S1–H4
Ea = 56.6 ± 0.6 kcal/mol; ΔE 21.3 ± 0.6 kcal/mol

OCSC(=C=C=[CH2:1])[CH3:2]>>OCSC(C#C[CH3:1])=[CH2:2]
broken C2–H3; formed C1–H3
Ea = 64.5 ± 0.6 kcal/mol; ΔE -6.7 ± 0.6 kcal/mol

CC(=C=C=[CH2:1])[S:2][CH2:3]O>>CC(C#C[CH2:1][CH2:3]O)=[S:2]
broken S2–C3; formed C1–C3
Ea = 66.5 ± 0.7 kcal/mol; ΔE -10.5 ± 0.6 kcal/mol

C[C:2](=C=C=[CH2:1])SC[OH:3]>>C[CH:2]1C#C[CH2:1][O:3]CS1
broken O3–H4; formed C1–O3, C2–H4
Ea = 72.2 ± 0.6 kcal/mol; ΔE 7.5 ± 0.6 kcal/mol

O=C1[C@H](O[SiH3])C[C@H:3]([OH:4])[C:2]1=[O:1]>>O=C1[C@H](O[SiH3])C[C:3](=[O:4])[C@@H:2]1[OH:1]
broken C3–H5, O4–H6; formed O1–H6, C2–H5
Ea = 41.8 ± 0.7 kcal/mol; ΔE -5.1 ± 0.7 kcal/mol

O[C@H]1C[C@@H](O[SiH3:3])C(=[O:2])C1=[O:1]>>O[C@H]1C[C@H]2O[SiH2:3][O:2]C2=C1[OH:1]
broken Si3–H4; formed O1–H4, O2–Si3
Ea = 51.3 ± 0.7 kcal/mol; ΔE -32.9 ± 0.7 kcal/mol

O=C1[C@@H](O)C[C@@H](O[SiH3:3])[C:1]1=[O:2]>>O=C1[C@@H](O)C[C@H]2O[SiH2:3][O:2][C@@H:1]12
broken Si3–H4; formed C1–H4, O2–Si3
Ea = 57.1 ± 0.7 kcal/mol; ΔE -41.9 ± 0.7 kcal/mol

O=C1C(=O)[C@H:1]([O:2][SiH3])[CH2:3][C@@H]1O>>O=C1C(=O)[CH:1]=[CH:3]C1O.[SiH3][OH:2]
broken C1–O2, C3–H4; formed O2–H4
Ea = 69.2 ± 0.7 kcal/mol; ΔE 9.3 ± 0.7 kcal/mol

C[C@@:1]1(N)C2=C(F)[C@@H:4]2[CH:3]=[N:2]1>>C/[C:1](N)=C1C(F)=[CH:4]/1.[N:2]#[CH:3]
broken C1–N2, C3–C4
Ea = 35.3 ± 0.6 kcal/mol; ΔE 19.4 ± 0.6 kcal/mol

C1OCC([OH:3])O1.CO[C:1](S)=[O:2]>>CO[C@@:1](S)([OH:2])[O:3][C@@H]1COCO1
broken O3–H4; formed C1–O3, O2–H4
Ea = 47.6 ± 0.8 kcal/mol; ΔE 6.9 ± 0.8 kcal/mol

C[O:1][C:2](=O)S.O[CH:3]1COCO1>>C[OH:1].O=[C:2](S)[C:3]1(O)COCO1
broken O1–C2, C3–H4; formed O1–H4, C2–C3
Ea = 84.5 ± 0.8 kcal/mol; ΔE 7.7 ± 0.8 kcal/mol

CO[C:1](S)=[O:2].OC1CO[CH2:3]O1>>CO[C@@:1](S)([OH:2])[C@@H:3]1OC[C@@H](O)O1
broken C3–H4; formed C1–C3, O2–H4
Ea = 88.0 ± 0.8 kcal/mol; ΔE 1.8 ± 0.8 kcal/mol

C/[CH:3]=[CH:4]/F.CN/[CH:2]=C/C=[CH2:1]>>CN[C@H:2]1C=C[CH2:1][C@@H:4](F)[C@@H:3]1C
formed C1–C4, C2–C3
Ea = 26.1 ± 0.7 kcal/mol; ΔE -39.5 ± 0.7 kcal/mol

CC1O[SiH2:1]S1.NC[C:2]#[C:3]S>>C[C@@H]1O[Si@@H:1](/[C:3](S)=[CH:2]/CN)S1
broken Si1–H4; formed Si1–C3, H4–C2
Ea = 22.1 ± 0.7 kcal/mol; ΔE -49.4 ± 0.7 kcal/mol

CCC1=N[CH2:1][CH:2]=C1S>>CCC1=C(S)[CH2:2][CH:1]=N1
broken C1–H3; formed C2–H3
Ea = 30.5 ± 0.6 kcal/mol; ΔE 2.6 ± 0.6 kcal/mol

CCC1=[N:1][CH2:2]C=C1S>>CCc1c(S)c[cH:2][nH:1]1
broken C2–H3; formed N1–H3
Ea = 37.5 ± 0.6 kcal/mol; ΔE -11.8 ± 0.6 kcal/mol

CCC1=NC[CH:1]=C1[SH:2]>>CCC1=NC[CH2:1]C1=[S:2]
broken S2–H3; formed C1–H3
Ea = 55.4 ± 0.6 kcal/mol; ΔE -1.4 ± 0.6 kcal/mol

CC[C:1]1=NCC=[C:2]1[SH:3]>>CC/[CH:1]=N/CC=[C:2]=[S:3]
broken C1–C2, S3–H4; formed C1–H4
Ea = 71.7 ± 0.6 kcal/mol; ΔE 29.0 ± 0.6 kcal/mol

C[CH2:1]C1=[N:2]CC=C1S>>C/[CH:1]=C1/C(S)=CC[NH:2]1
broken C1–H3; formed N2–H3
Ea = 77.1 ± 0.6 kcal/mol; ΔE 7.4 ± 0.6 kcal/mol

CC1([N:1](C)[C:2](=O)[OH:3])CC1>>CC1([NH:1]C)CC1.O=[C:2]=[O:3]
broken N1–C2, O3–H4; formed N1–H4
Ea = 39.4 ± 0.6 kcal/mol; ΔE 5.2 ± 0.6 kcal/mol

C[N:1](C(O)=[O:2])[C:3]1(C)[CH2:4][CH2:5]1>>C/[N:1]=C(\O)[O:2][CH2:5][C:3](C)=[CH2:4]
broken N1–C3, C4–C5; formed O2–C5
Ea = 67.0 ± 0.6 kcal/mol; ΔE 18.9 ± 0.6 kcal/mol

C[N:1](C(O)=[O:2])[C:3]1(C)C[CH2:4]1>>C[C:3]1=[CH:4]C1.C[N:1]=C(O)[OH:2]
broken N1–C3, C4–H5; formed O2–H5
Ea = 87.3 ± 0.7 kcal/mol; ΔE 63.3 ± 0.6 kcal/mol

C[N:1](C(=O)O)[C:2]1([CH3:3])CC1>>C1C[C:2]1=[CH2:3].C[NH:1]C(=O)O
broken N1–C2, C3–H4; formed N1–H4
Ea = 90.3 ± 0.6 kcal/mol; ΔE 31.7 ± 0.6 kcal/mol

CC(C[C:2](C=O)=[CH2:1])C(=[NH:3])[CH2:4]C>>C[C@H]1C[C@@:2](C=O)([CH3:1])[NH:3]/C1=[CH:4]\C
broken C4–H5; formed C1–H5, C2–N3
Ea = 48.3 ± 0.8 kcal/mol; ΔE -9.4 ± 0.8 kcal/mol

C=C(C=O)CC(C)[C:1](=[NH:2])[CH2:3]C>>C=C(C=O)CC(C)[C:1]#[N:2].C[CH3:3]
broken C1–C3, N2–H4; formed C3–H4
Ea = 99.5 ± 0.8 kcal/mol; ΔE 4.8 ± 0.8 kcal/mol